Calculated reactions, lowest barriers found (gas phase, no zero-point energy; products apart; closed-shell steps only; machine-learned potential)

Start: CC/C=C\SCCC

| product | barrier (kcal/mol) | reaction energy (kcal/mol) |
|---|---|---|
| C=CC.CCCC=S | 48.5 ± 0.6 | 23.2 ± 0.6 |
| CCCC(C=S)CC | 65.2 ± 2.1 | -1.1 ± 0.6 |
| CCCC1CCCS1 | 94.8 ± 0.6 | -18.4 ± 0.6 |
| CCC[C@H]1SC[C@@H]1C | 98.6 ± 0.6 | -4.4 ± 0.6 |

---

Start: OC/C=C1/CCCS1

| product | barrier (kcal/mol) | reaction energy (kcal/mol) |
|---|---|---|
| C=C1CCCS1.C=O | 68.8 ± 0.6 | 20.4 ± 0.6 |
| C=CC1=CCCS1.O | 77.0 ± 0.6 | 9.2 ± 0.6 |
| C=C=C1CCCS1.O | 78.2 ± 0.6 | 24.7 ± 0.6 |
| C1CS[C@H]([C@H]2CO2)C1 | 78.4 ± 0.6 | 13.5 ± 0.6 |
| C=CCC(=S)CCO | 78.8 ± 0.6 | 17.4 ± 0.6 |
| OCC=C=CCCS | 84.9 ± 0.6 | 31.8 ± 0.6 |
| CCCC(=S)/C=C/O | 87.2 ± 2.1 | 7.7 ± 0.6 |

---

Start: NC[C@H]1C[C@]1(F)CN

| product | barrier (kcal/mol) | reaction energy (kcal/mol) |
|---|---|---|
| NCC1(F)C[C-]1C[NH3+] | 69.2 ± 0.6 | 60.0 ± 0.6 |
| C=C(CN)C(F)CN | 73.3 ± 0.6 | -6.5 ± 0.6 |
| F.NCC1=CC1CN | 77.3 ± 0.6 | 37.7 ± 0.6 |
| CC(F)(/C=C\N)CN | 80.3 ± 2.1 | -15.8 ± 0.6 |

---

Start: C[S+]1CC2OCOC[BH-]21

| product | barrier (kcal/mol) | reaction energy (kcal/mol) |
|---|---|---|
| CSCB1COCOC1 | 24.7 ± 0.6 | -5.5 ± 0.6 |
| C[S+]1C=C[BH-]1COCO | 57.5 ± 0.6 | 10.1 ± 0.6 |
| C[S+]1CC[BH-]1COC=O | 88.3 ± 2.1 | -17.3 ± 0.6 |